Lowest calculated barriers found (gas phase, no zero-point energy; products apart; machine-learned potential)

product, reaction energy, barrier (kcal/mol)

C[C@@H]1C[C@@](S)(C#CN)N1
CC(N)CC(=S)C#CN	-15 ± 1	28 ± 1
CC1CC(C#CN)=N1.S	14 ± 1	35 ± 1  (loss of hydrogen sulfide)
CC(N)CC(S)=C=C=N	-11 ± 1	44 ± 1
C[C@@H]1C[C@@]2(N1)S[C@H]2[C]N	6 ± 1	44 ± 1
CC1CC2(S)[C-]=C(N)[NH+]12	44 ± 1	46 ± 1  (ring closure (ring of 4))
CC(C)NC(=S)C#CN	-25 ± 1	71 ± 1
C[C@@H]1C[C@@](S)(C=C=N)N1	-12 ± 1	75 ± 1
O=C1CB2CC[C@@H]1O[C@@H]2Cl
O=C1C[B-]2(Cl)C=[O+]C1CC2	-20 ± 1	25 ± 1  ([1,2] shift of a group)
O=C1C[C@@H](Cl)B2CC[C@@H]1O2	-27 ± 1	31 ± 1
[OH+]=C1C[B-]2=C(Cl)OC1CC2	66 ± 2	70 ± 1  ([1,5] hydrogen shift)
O=CB1CCC(Cl)C(=O)C1	-10 ± 1	76 ± 1
CN1CSP1S
C[NH+]1CSP1[S-]	0 ± 1	23 ± 1  ([1,3] hydrogen shift)
C=[N+](C)P([S-])S	5 ± 1	28 ± 1  (ring opening)
CN(CS)P=S	-7 ± 1	30 ± 1
CC1=C(C)C(=S)C(C)(F)OC1
C=C1OCC(C)=C(C)C1=S.F	20 ± 1	52 ± 1  (loss of hydrogen fluoride)
C=C(C)C(C)=C=S.CC(=O)F	20 ± 1	60 ± 1  (retro-[4+2] cycloaddition)
C[C@@]1(F)OC[C@@H]2C[C@]2(C)C1=S	15 ± 1	63 ± 2